Calculated relative energies of isomers, kJ/mol (gas phase, electronic energies; best shapes found)

| isomer | energy |
|---|---|
| O=C1CCN1[SiH3] | 0 |
| [SiH3]OC1=NCC1 | 35 ± 2 |
| C=NC(=C)O[SiH3] | 51 ± 2 |
| [O-][SiH2][N+]1=CCC1 | 59 ± 2 |
| [SiH3]OC1=[NH+][CH-]C1 | 247 ± 2 |

| isomer | energy |
|---|---|
| C/C=C1\CCC1C=O | 0 |
| CC(C=O)C1=CCC1 | 13 ± 1 |
| C/C=C1\CC\C1=C\O | 26 ± 1 |
| CC#CCC/C=C/O | 60 ± 1 |
| C[C@@H]1O[C@H]2C=C1CC2 | 268 ± 8 |

| isomer | energy |
|---|---|
| C/C(=C\O)C(=O)CN | 0 |
| C/C(CO)=C(\O)C=N | 29 ± 2 |
| C/C(=C\O)C1(O)CN1 | 104 ± 2 |
| C[C@@]1(CO)O[C@]12CN2 | 189 ± 2 |

| isomer | energy |
|---|---|
| NC(=O)C1=CCCCS1 | 0 |
| C=C[C@@H]1S[C@H](C)NC1=O | 50 ± 3 |
| NC(=O)/C=C\CCC=S | 92 ± 3 |
| NC(=O)/C=C/CCC=S | 92 ± 3 |
| C=CSC(C=C)C(N)=O | 117 ± 3 |
| C=C[C@@H]1S[C@H](C)OC1=N | 125 ± 3 |
| C=CSC(C=C)C(=N)O | 169 ± 3 |